Calculated reactions, lowest barriers found (gas phase, electronic energies; products apart; closed-shell steps only; machine-learned potential, ±0.6 kcal/mol)

Reactions of CCC#CC(O)C#N
1. CCC#CC=O.[C-]#[NH+]; Ea = 64.9 kcal/mol, reaction energy 28.9 kcal/mol
2. CC=C=C1C(=N)C1O; Ea = 68.5 kcal/mol, reaction energy 41.2 kcal/mol
3. C#N.CC=C=C=CO; Ea = 72.1 kcal/mol, reaction energy 27.6 kcal/mol  (loss of hydrogen cyanide)
4. CC=C=C=CC#N.O; Ea = 75.1 kcal/mol, reaction energy 12.3 kcal/mol  (loss of water)
5. CC/C=C1/OC1C#N; Ea = 76.2 kcal/mol, reaction energy 6.1 kcal/mol